[R]CC#N with acetylium (addition): computed barriers for 14 substituents R (electronic energies, gas phase; relative to the pair in contact; lowest routes found; from a machine-learned potential)

R = fluoromethyl: CC#[O+].N#CCCF → CC(=[OH+])N=C=CCF

barrier, kJ/mol
CC#N.CC#[O+] → C=C=NC(C)=[OH+]: 186 ± 2
CC#[O+].CC(C)CC#N → CC(=[OH+])N=C=CC(C)C: 163 ± 3
CC#[O+].N#CCc1ccc(C(F)(F)F)cc1 → CC(=[OH+])N=C=Cc1ccc(C(F)(F)F)cc1: 158 ± 5
CC#[O+].N#CCCCl → CC(=[OH+])N=C=CCCl: 173 ± 2
CC#[O+].N#CCO → CC(=[OH+])N=C=CO: 171 ± 2
CC#[O+].COCCC#N → COCC=C=NC(C)=[OH+]: 159 ± 3
C#CCC#N.CC#[O+] → C#CC=C=NC(C)=[OH+]: 171 ± 2
CC#[O+].N#CC[SiH3] → CC(=[OH+])N=C=C[SiH3]: 153 ± 2
CC#[O+].N#CCC1CC1 → CC(=[OH+])N=C=CC1CC1: 156 ± 3
CC#[O+].N#CCCl → CC(=[OH+])N=C=CCl: 189 ± 2
CC#[O+].N#CCOC(F)(F)F → CC(=[OH+])N=C=COC(F)(F)F: 198 ± 3
CC#[O+].N#CCC(F)(F)F → CC(=[OH+])N=C=CC(F)(F)F: 203 ± 3
CC#[O+].N#CCc1cccs1 → CC(=[OH+])N=C=Cc1cccs1: 149 ± 3
CC#[O+].N#CCCF → CC(=[OH+])N=C=CCF: 176 ± 2